Isomers by computed energy, kJ/mol (gas phase, no zero-point energy; best shapes found)

| isomer | energy |
|---|---|
| CC(=O)C1=CCC1 | 0 |
| C=C(O)C1=CCC1 | 43 ± 1 |
| C/C(O)=C1/C=CC1 | 52 ± 1 |
| C=CC=C=C(C)O | 69 ± 1 |
| CC(O)C1=CC=C1 | 217 ± 1 |

| isomer | energy |
|---|---|
| C=CC1=C(C)C1C#N | 0 |
| CC1=C2C(=N)CC=C12 | 175 ± 2 |
| CC1=C=CCC2=NC12 | 182 ± 2 |
| CC#C[C@H]1C[C@]12C=N2 | 205 ± 2 |

| isomer | energy |
|---|---|
| NCCC=C=P | 0 |
| NC[C@H]1[C@@H]2P[C@H]12 | 37 ± 2 |
| P[C@]12C[C@H]1CN2 | 46 ± 2 |
| NCC1C=C1P | 93 ± 2 |

| isomer | energy |
|---|---|
| C[C@@H]1C(=O)C(=N)[C@@]2(C)C[C@@]12N | 0 |
| C[C@@H]1NC(=C=O)[C@@]2(C)C[C@@]12N | 98 ± 3 |
| C=CC(=N)C(C)(C)C(N)=C=O | 107 ± 3 |
| C=C[C@]1(N)C[C@]1(C)C(=N)C=O | 110 ± 3 |
| C=C[C@]1(N)C[C@]1(C)C(N)=C=O | 153 ± 3 |
| C=C=C(N)C(C)(C)C(N)=C=O | 173 ± 3 |

| isomer | energy |
|---|---|
| C[C@]1(CO)CCC[C@@H]1N | 0 |
| C=C[C@](C)(CO)[C@H](C)N | 75 ± 3 |
| C[C@H](N)[C@@]1(C)CO[C@H]1C | 104 ± 3 |

| isomer | energy |
|---|---|
| C=CC1(C)C=C(C)SSC1 | 0 |
| C=C1SSC[C@]2(C)[C@@H](C)[C@H]12 | 24 ± 3 |
| C=C1SSC[C@@]2(C)[C@@H](C)[C@@H]12 | 29 ± 3 |
| C=C1[C@H]2[C@H](C)SSC[C@@]12C | 75 ± 3 |
| C=CC(C)(C=S)CC(C)=S | 95 ± 3 |

| isomer | energy |
|---|---|
| O=COCC(P)CS | 0 |
| O[C@H]1OC[C@H](CP)S1 | 10 ± 2 |
| O[C@H]1OC[C@H](P)CS1 | 16 ± 2 |
| O=CSCC(P)CO | 18 ± 2 |
| C=C(P)CSC(O)O | 56 ± 2 |

| isomer | energy |
|---|---|
| C/N=C(\C)[SiH](N)N | 0 |
| C/N=C(\C)[SiH2]NN | 250 ± 2 |
| CN/C(C)=[SiH]/NN | 349 ± 2 |

| isomer | energy |
|---|---|
| C=C1N[C@H]2C[C@@]2(Cl)[C@@]1(N)CC | 0 |
| CCC(N)(C(C)=N)C1(Cl)C=C1 | 119 ± 3 |
| CC/C(N)=C(\C)NC1C=C1Cl | 168 ± 3 |

| isomer | energy |
|---|---|
| CC(=O)N(C#CC#CCl)CBr | 0 |
| O=C1CC(C#CCl)[C]N1CBr | 35 ± 3 |
| CC(=O)N1C(=C=C=CCl)C1Br | 60 ± 3 |